Isomers by computed energy, eV (electronic energies, gas phase; best shapes found; ±0.03 eV)

| isomer | energy |
|---|---|
| CP(C)C1CCC(=O)O1 | 0.00 |
| CP(C)C(=O)CCC=O | 0.74 |
| CP(C)C1=CCC(O)O1 | 0.91 |
| CP(C)C(C=O)CC=O | 0.95 |
| CP(C)C(=O)C/C=C\O | 1.01 |
| CP(C)C1(O)CC=CO1 | 1.06 |
| CP(C)C(=O)C/C=C/O | 1.21 |

---

| isomer | energy |
|---|---|
| C=C1SC(=O)C1F | 0.00 |
| O=C=CC(=S)CF | 0.08 |
| O=C1C=C(CF)S1 | 0.16 |